[1,5] hydrogen shift: 25 computed examples (gas phase, no zero-point energy; closed-shell steps only)

barrier in kcal/mol
- C/C(=C/O)N=C=C=S → C/C(C=O)=N/C=C=S: 11.4 ± 2.1
- CN(C)C(/C=N/N)=C(\O)NS → CN(C)C(=C/NN)/C(O)=N/S: 11.6 ± 0.8
- C=C=C(C)BN=N → C=C/C(C)=[BH-]\[N+]#N: 22.5 ± 0.5
- CC(=O)/[NH+]=C\CC(N)=O → C/C(O)=[NH+]/C=C/C(N)=O: 25.7 ± 0.6
- C=C(C)C(CC)=C(N)N → CCC(C(=N)N)=C(C)C: 26.4 ± 0.6
- C#Cn1nc(N)cc1O → C=C=[N+]1N=C(N)C=C1[O-]: 36.1 ± 0.6
- CC1=C(O)C(F)=CC1 → CC1=CCC(F)=C1O: 36.6 ± 0.6
- C=C(C)/C(Cl)=C(\C)N → C=C(N)C(Cl)=C(C)C: 38.2 ± 0.6
- C#C/C=C(O)/C=C/C → C=C=CC(=O)/C=C/C: 39.2 ± 0.3
- Cc1c[nH]c(S)c1 → CC1=CC(S)N=C1: 50.6 ± 0.5
- C=C1C=CC(O)=NC1 → C=C1C=NC(O)=CC1: 55.9 ± 0.6
- CC(=O)Nc1c[nH]c(=O)nc1N → CC(=O)Nc1cnc(=O)[nH]c1N: 70.5 ± 0.9
- NC(=O)c1c[nH]c(=O)nc1N → NC(=O)c1cnc(=O)[nH]c1N: 71.5 ± 0.8
- Nc1nc(=O)[nH]cc1O → Nc1[nH]c(=O)ncc1O: 72.3 ± 0.6
- Nc1nc(=O)[nH]cc1CCl → Nc1[nH]c(=O)ncc1CCl: 72.9 ± 0.7
- C[Si](C)(C)c1c[nH]c(=O)nc1N → C[Si](C)(C)c1cnc(=O)[nH]c1N: 73.5 ± 0.9
- Nc1nc(=O)[nH]cc1-c1cccs1 → Nc1[nH]c(=O)ncc1-c1cccs1: 73.5 ± 0.9
- CC#Cc1c[nH]c(=O)nc1N → CC#Cc1cnc(=O)[nH]c1N: 73.9 ± 0.8
- Nc1nc(=O)[nH]cc1-c1ccc(Cl)cc1 → Nc1[nH]c(=O)ncc1-c1ccc(Cl)cc1: 74.0 ± 1.1
- C#Cc1c[nH]c(=O)nc1N → C#Cc1cnc(=O)[nH]c1N: 74.1 ± 0.7
- Nc1nc(=O)[nH]cc1S → Nc1[nH]c(=O)ncc1S: 74.3 ± 0.6
- CCC1=CC=C(C)C1(F)CN → C=C1C=C[C@H](CC)[C@]1(F)CN: 74.5 ± 0.8
- Nc1nc(=O)[nH]cc1C1CO1 → Nc1[nH]c(=O)ncc1C1CO1: 75.9 ± 0.8
- CC1=C(O)C(F)=CC1 → C=C1CCC(F)=C1O: 77.9 ± 0.6
- COC(=O)c1c[nH]c(=O)nc1N → COC(=O)c1c[nH]c(O)nc1=N: 122.3 ± 0.9